Calculated reactions and barriers (gas phase, no zero-point energy; reactants and products apart; closed-shell steps only)

C1SC[CH:4]=C1[OH:3].C=CC[C:1]1=[CH:2]NO1>>C=CC[C@@H:1]1ON[C@H:2]1[C@@H:4]1CSCC1=[O:3]
broken O3-H5; formed C1-H5, C2-C4
Ea = 126 ± 4 kJ/mol, ΔE -159 ± 4 kJ/mol


CCC[C@H](C)[C@H:1](C)[CH2:2][OH:3]>>CCCC(C)[C:1](C)=[CH2:2].[OH2:3]
broken C1-H4, C2-O3; formed O3-H4
Ea = 298 ± 2 kJ/mol, ΔE +33 ± 2 kJ/mol


CC[C:2]1([BH2:1])NC[CH2:3]1>>CC[C:2]1=[NH+]C[CH2:3][BH2-:1]1
broken C2-C3; formed B1-C3
Ea = 52 ± 2 kJ/mol, ΔE -123 ± 2 kJ/mol

CC[C:2]1([BH2:1])NC[CH2:3]1>>CC[CH:2]1NC[CH2:3][BH:1]1
broken B1-H4, C2-C3; formed B1-C3, C2-H4
Ea = 96 ± 2 kJ/mol, ΔE -117 ± 2 kJ/mol


CC[NH:1][C:2]1([Cl:3])CO1>>CC/[N:1]=[C:2]1/CO1.[ClH:3]
broken N1-H4, C2-Cl3; formed Cl3-H4
Ea = 102 ± 2 kJ/mol, ΔE +78 ± 2 kJ/mol

CC[NH:1][C:2]1(Cl)C[O:3]1>>CC/[N:1]=[C:2](\Cl)C[OH:3]
broken N1-H4, C2-O3; formed O3-H4
Ea = 122 ± 2 kJ/mol, ΔE -87 ± 2 kJ/mol

CCN[C:1]1(Cl)[CH2:2][O:3]1>>CCN[CH:1](Cl)[CH:2]=[O:3]
broken C1-O3, C2-H4; formed C1-H4
Ea = 159 ± 2 kJ/mol, ΔE -77 ± 2 kJ/mol


C1=NC1[N:4]=[CH2:3].C=[C:1]=C(F)[NH:2]S>>C=[C:1](/C(F)=[N:2]\S)[CH2:3][NH:4]C1C=N1
broken N2-H5; formed C1-C3, H5-N4
Ea = 83 ± 3 kJ/mol, ΔE -207 ± 3 kJ/mol

C=NC1[CH:3]=[N:4]1.F[C:2](=C=[CH2:1])NS>>C=N[C@@H]1[CH2:3][N:4]1[C@@:2](F)(C#[CH:1])NS
broken C1-H5; formed C2-N4, H5-C3
Ea = 97 ± 3 kJ/mol, ΔE -139 ± 3 kJ/mol

C1=NC1[N:4]=[CH2:3].F[C:2](=C=[CH2:1])NS>>F[C@:2](C#[CH:1])(NS)[CH2:3][NH:4][C@@H]1C=N1
broken C1-H5; formed C2-C3, H5-N4
Ea = 125 ± 3 kJ/mol, ΔE -118 ± 3 kJ/mol


CC(S)(S)C[NH2:5].C[BH:1][O:2][CH2:3][CH2:4]C>>CC(S)(S)C[NH2+:5][BH-:1](C)[OH:2].C[CH:4]=[CH2:3]
broken O2-C3, C4-H6; formed B1-N5, O2-H6
Ea = 290 ± 4 kJ/mol, ΔE +10 ± 4 kJ/mol


CC([NH:1]C(C)OO)=[O:2]>>C/C(=[N:1]\C(C)OO)[OH:2]
broken N1-H3; formed O2-H3
Ea = 189 ± 2 kJ/mol, ΔE +57 ± 2 kJ/mol

CC(=O)[NH:3][CH:1](C)[O:2]O>>CC(=O)/[N:3]=[CH:1]/C.O[OH:2]
broken C1-O2, N3-H4; formed O2-H4
Ea = 261 ± 2 kJ/mol, ΔE +121 ± 2 kJ/mol

CC(NC([CH3:1])=[O:2])OO>>CC(NC(=[CH2:1])[OH:2])OO
broken C1-H3; formed O2-H3
Ea = 285 ± 2 kJ/mol, ΔE +111 ± 2 kJ/mol

CC(OO)[NH:1][C:2](=O)[CH3:3]>>CC(OO)[N:1]=[C:2]=O.[CH4:3]
broken N1-H4, C2-C3; formed C3-H4
Ea = 368 ± 2 kJ/mol, ΔE +74 ± 2 kJ/mol


C[CH:1]([O:2][OH:3])[B:4](O)O>>C[CH:1]=[O:2].O[B:4](O)[OH:3]
broken C1-B4, O2-O3; formed O3-B4
Ea = 110 ± 2 kJ/mol, ΔE -300 ± 2 kJ/mol

CC(O[OH:1])[B:2](O)[OH:3]>>CC1O[O:1][B:2]1O.[OH2:3]
broken O1-H4, B2-O3; formed O1-B2, O3-H4
Ea = 173 ± 2 kJ/mol, ΔE +103 ± 2 kJ/mol

C[CH:1](B(O)O)[O:2][OH:3]>>C[C:1](B(O)O)=[O:2].[OH2:3]
broken C1-H4, O2-O3; formed O3-H4
Ea = 184 ± 9 kJ/mol, ΔE -239 ± 2 kJ/mol

OB(O)[CH:2]([CH3:1])[O:3][OH:4]>>OB(O)[CH:2]([O:3][CH3:1])[OH:4]
broken C1-C2, O3-O4; formed C1-O3, C2-O4
Ea = 278 ± 3 kJ/mol, ΔE -207 ± 2 kJ/mol